Calculated reaction energies (gas phase, no zero-point energy; relative to the pair in contact; products in contact; closed-shell steps only; machine-learned potential, ±1 kcal/mol)

reaction, reaction energy (kcal/mol)
C=Cc1ccc(C)cc1.C=[N+]([O-])[O-]>>C=CO[N+]([CH2-])=O.Cc1cc[c-]cc1  71
C=[N+]([O-])[O-].COP(=O)(OC)OCNC(C)=O>>C=O.C=[N+]([O-])[O-].COP(O)OCNC(C)=O  44